Computed activation energies (gas phase, no zero-point energy; relative to separate molecules; closed-shell steps only; machine-learned potential)

Cl[C@H]1OBC[C@@H]2CCN21

| product | barrier (kcal/mol) |
|---|---|
| C=C.ClC1N=CCBO1 | 63.4 ± 2.1 |

CN=C=C(C)O.NC(=S)C(=O)O

| product | barrier (kcal/mol) |
|---|---|
| C/N=C(\C(C)=O)C(N)(S)C(=O)O | 12.1 ± 0.8 |
| C/C(O)=C\N(C)SC(=N)C(=O)O | 43.0 ± 2.2 |

CC1(Cl)C=CO1.OC1(F)CS1

| product | barrier (kcal/mol) |
|---|---|
| C[C@]1(Cl)OC=C1[C@](O)(F)CS | 38.7 ± 0.8 |

C[C@H](Cl)C[C@@H](O)Cl

| product | barrier (kcal/mol) |
|---|---|
| CC(Cl)CC=O.Cl | 35.4 ± 0.5 |
| CC(Cl)/C=C\O.Cl | 46.1 ± 0.5 |
| CC(Cl)/C=C/O.Cl | 48.7 ± 0.5 |
| C=CCC(O)Cl.Cl | 55.4 ± 0.5 |
| C/C=C\C(O)Cl.Cl | 59.5 ± 0.5 |
| C/C=C/C(O)Cl.Cl | 61.5 ± 0.5 |
| OC(Cl)CCCCl | 74.0 ± 0.5 |
| C[C@H](Cl)[C@@H](O)CCl | 79.1 ± 0.5 |